Calculated reactions and barriers (electronic energies, gas phase; products apart; ±0.7 kcal/mol)

C=C[CH:1](CN)[O:2][CH2:3]C=[CH2:4] → C(=[CH2:3])[CH3:4].C=C[C:1](CN)=[O:2] (loss of propene): broken C1–H5, O2–C3; formed C4–H5; energy change -2.0 kcal/mol, activation energy 45.7 kcal/mol

NC[CH:2](C=[CH2:1])OC[CH:3]=[CH2:4] → NC[C:2]1=C[CH2:1][CH2:4][CH2:3]CO1 (rearrangement): broken C2–H5; formed C1–C4, C3–H5; energy change -23.4 kcal/mol, activation energy 48.0 kcal/mol

C=CCO[CH:2](C=[CH2:1])[CH2:3][NH2:4] → C=CCO/[CH:2]=C/[CH3:1].[CH2:3]=[NH:4] (fragmentation): broken C2–C3, N4–H5; formed C1–H5; energy change +20.2 kcal/mol, activation energy 53.1 kcal/mol

N/C=C/[CH2:4][O:3][CH:2](C=[CH2:1])CCl → ClC/[CH:2]=C/[CH3:1].N/C=C/[CH:4]=[O:3] (fragmentation): broken C2–O3, C4–H5; formed C1–H5; energy change -5.4 kcal/mol, activation energy 43.0 kcal/mol

C=CC(OC/[CH:1]=[CH:2]/N)[CH2:3]Cl → C=C[C@@H]1OC[C@@H:1]([CH2:2]N)[C@H:3]1Cl (rearrangement): broken C3–H4; formed C1–C3, C2–H4; energy change -14.4 kcal/mol, activation energy 88.3 kcal/mol

CO/[CH:4]=[CH:3]/CO[CH:2](C#N)C=[CH2:1] → CO[CH:4]1[CH2:1]C=[C:2](C#N)OC[CH2:3]1 (rearrangement): broken C2–H5; formed C1–C4, C3–H5; energy change -21.7 kcal/mol, activation energy 43.6 kcal/mol

CO/C=C/CO[CH:3](C#N)[CH:2]=[CH2:1] → CO/C=C/CO[C:3]1(C#N)[CH2:1][CH2:2]1 (rearrangement): broken C3–H4; formed C1–C3, C2–H4; energy change +3.2 kcal/mol, activation energy 69.1 kcal/mol

C=C[CH:1](OC/C=C/OC)[C:2]#[N:3] → C=C[C:1]1(OC/C=C/OC)[CH:2]=[N:3]1 (rearrangement): broken C1–H4; formed C1–N3, C2–H4; energy change +34.0 kcal/mol, activation energy 73.0 kcal/mol

CO/C=C/CO[CH:3](C#[N:4])[CH:2]=[CH2:1] → CO/C=C/CO[CH:3]=C=[NH:4].[CH:1]#[CH:2] (loss of acetylene): broken C1–H5, C2–C3; formed N4–H5; energy change +70.2 kcal/mol, activation energy 88.4 kcal/mol

N#C/C=C\CO[CH:2](C=[CH2:1])[O:3][CH3:4] → N#C/C=C\CO/[CH:2]=C/[CH3:1].[O:3]=[CH2:4] (loss of formaldehyde): broken C2–O3, C4–H5; formed C1–H5; energy change +11.1 kcal/mol, activation energy 48.1 kcal/mol

C=CC(OC)O[CH2:1]/C=C\C#[N:2] → C=CC(OC)O/[CH:1]=C/C=C=[NH:2] ([1,5] hydrogen shift): broken C1–H3; formed N2–H3; energy change +22.6 kcal/mol, activation energy 60.5 kcal/mol

C=C[CH:1](CF)[O:2][CH2:3]C=[CH2:4] → C(=[CH2:3])[CH3:4].C=C[C:1](CF)=[O:2] (loss of propene): broken C1–H5, O2–C3; formed C4–H5; energy change -0.6 kcal/mol, activation energy 43.1 kcal/mol

FC[CH:2](C=[CH2:1])OC[CH:3]=[CH2:4] → FC[C:2]1=C[CH2:1][CH2:4][CH2:3]CO1 (rearrangement): broken C2–H5; formed C1–C4, C3–H5; energy change -24.2 kcal/mol, activation energy 45.4 kcal/mol

C=CCO[CH:1](C=C)[CH2:2][F:3] → C=CCO[C:1](C=C)=[CH2:2].[FH:3] (loss of hydrogen fluoride): broken C1–H4, C2–F3; formed F3–H4; energy change +3.2 kcal/mol, activation energy 64.5 kcal/mol

C=CC[O:2][CH:1](C=C)[CH2:3]F → C=C/[CH:1]=[CH:3]/F.C=CC[OH:2] (fragmentation): broken C1–O2, C3–H4; formed O2–H4; energy change +12.2 kcal/mol, activation energy 75.7 kcal/mol

CC(=O)C/[CH:4]=[CH:3]/CO[CH:2](C=[CH2:1])S(C)=O → CC(=O)C[CH:4]1[CH2:1]C=[C:2](S(C)=O)OC[CH2:3]1 (rearrangement): broken C2–H5; formed C1–C4, C3–H5; energy change -22.2 kcal/mol, activation energy 47.9 kcal/mol